Calculated reaction path (electronic energies, gas phase; from a machine-learned potential, ±0.5 kcal/mol)

C/N=C(\CCl)OC → C=NC(=C)OC.Cl (loss of hydrogen chloride)

15
reactant, positions in Å
C 0.711 1.531 0.119
C 0.277 0.114 -0.119
N -0.860 -0.396 0.098
C -1.900 0.457 0.653
Cl 1.181 1.754 1.829
O 1.295 -0.610 -0.623
C 1.010 -1.988 -0.848
H 1.578 1.769 -0.487
H -0.096 2.227 -0.079
H -1.606 0.886 1.613
H -2.794 -0.140 0.807
H -2.159 1.274 -0.024
H 0.163 -2.099 -1.521
H 1.912 -2.399 -1.288
H 0.776 -2.484 0.091

15
transition state, 60.9 kcal/mol above the reactant
C -1.086 -0.127 1.249
C -0.022 -0.421 0.410
N 0.654 0.499 -0.256
C 0.359 1.812 -0.059
Cl -2.491 1.494 -0.364
O 0.190 -1.724 0.136
C 1.086 -2.005 -0.937
H -1.803 -0.895 1.493
H -1.152 0.814 1.763
H -0.874 1.826 -0.401
H 0.915 2.490 -0.696
H 0.202 2.177 0.958
H 1.116 -3.086 -1.005
H 0.721 -1.574 -1.866
H 2.078 -1.610 -0.729

15
product, +18.5 kcal/mol relative to the reactant
C -0.507 -0.345 2.080
C -0.297 -0.407 0.761
N -0.280 0.729 -0.080
C 0.387 1.746 0.286
Cl -1.374 1.439 -2.888
O -0.221 -1.593 0.121
C 0.626 -1.639 -1.025
H -0.555 -1.252 2.658
H -0.705 0.602 2.554
H -1.036 1.024 -1.689
H 0.350 2.636 -0.332
H 0.991 1.749 1.192
H 0.604 -2.669 -1.363
H 0.263 -0.986 -1.816
H 1.648 -1.364 -0.760

Bond lengths, start to saddle to product (Å; atoms in order): C1–Cl5 1.79, 2.68, 5.35; C4–H10 1.09, 1.28, 2.54; Cl5–H10 2.93, 1.65, 1.31